Computed reactions, easiest found (gas phase, no zero-point energy; relative to the pair in contact; products in contact; closed-shell steps only; from a machine-learned potential)

Reactant: C/N=C/[N+](=O)[O-].CC#[O+]
Product: C#[N+]C.CC(=O)ON=O
Barrier: 11.3 ± 0.6 kcal/mol
Reaction energy: -2.9 ± 0.6 kcal/mol

Reactant: C/N=C/C#N.[NH4+]
Product: C/[NH+]=C/C#N.N
Barrier: 4.0 ± 0.4 kcal/mol
Reaction energy: 3.7 ± 0.4 kcal/mol

Reactant: C=NCCF.[NH4+]
Product: C=[NH+]CCF.N
Barrier: 1.6 ± 0.4 kcal/mol
Reaction energy: 0.3 ± 0.4 kcal/mol

Reactant: C=NCc1ccc(C#N)cc1.[N-]=[N+]=[N-]
Product: N#Cc1ccc(CN2CN=N[N-]2)cc1
Barrier: 29.9 ± 1.0 kcal/mol
Reaction energy: 17.5 ± 1.0 kcal/mol

Reactant: C=NCc1ccc(C#N)cc1.[N-]=[N+]=[N-]
Product: C=NCC1=CC=C(C#N)[C@@H]2N=N[N-][C@H]12
Barrier: 39.7 ± 1.0 kcal/mol
Reaction energy: 29.8 ± 1.0 kcal/mol

Reactant: C=NCc1ccc(C#N)cc1.[N-]=[N+]=[N-]
Product: N#Cc1ccc(/C=N/C[N-][NH+]=[N-])cc1
Barrier: 64.1 ± 1.0 kcal/mol
Reaction energy: 50.7 ± 1.0 kcal/mol

Reactant: C/N=C/C=O.[N-]=[N+]=[N-]
Product: C=N/C=C/[O-].[N-]=[N+]=N
Barrier: 18.1 ± 0.6 kcal/mol
Reaction energy: 7.0 ± 0.6 kcal/mol

Reactant: C/N=C/C=O.[N-]=[N+]=[N-]
Product: CN1N=N[N-]C1C=O
Barrier: 23.2 ± 0.6 kcal/mol
Reaction energy: 12.0 ± 0.6 kcal/mol

Reactant: C/N=C/C=O.[N-]=[N+]=[N-]
Product: C/N=C/C1N=N[N-]O1
Barrier: 25.2 ± 0.6 kcal/mol
Reaction energy: 24.1 ± 0.6 kcal/mol

Reactant: C/N=C/C=O.[BH4-]
Product: [BH3-][NH+](C)/C=C/[O-]
Barrier: 23.7 ± 0.4 kcal/mol
Reaction energy: -23.1 ± 0.4 kcal/mol

Reactant: C=NCCc1ccccc1.[Br-]
Product: C=CN=C.[Br-].c1ccccc1
Barrier: 103.4 ± 0.8 kcal/mol
Reaction energy: 21.9 ± 0.8 kcal/mol

Reactant: C/N=C/OC(F)(F)F.[Br-]
Product: C/N=C\Br.[O-]C(F)(F)F
Barrier: 26.6 ± 0.6 kcal/mol
Reaction energy: 10.5 ± 0.7 kcal/mol

Reactant: C/N=C/OC(F)(F)F.[Br-]
Product: C#N.CBr.[O-]C(F)(F)F
Barrier: 48.4 ± 0.7 kcal/mol
Reaction energy: 1.4 ± 0.7 kcal/mol

Reactant: C/N=C/OC(F)(F)F.[Br-]
Product: C/N=C/[O-].FC(F)(F)Br
Barrier: 67.7 ± 0.6 kcal/mol
Reaction energy: 49.9 ± 0.7 kcal/mol

Reactant: C/N=C/OC(F)(F)F.[Br-]
Product: C/N=C(\O)C(F)(F)F.[Br-]
Barrier: 88.5 ± 0.7 kcal/mol
Reaction energy: -9.9 ± 0.6 kcal/mol